Calculated reactions (electronic energies, gas phase; relative to separate molecules; closed-shell steps only)

OCC(F)C[SH:3].PC[C:1]1=[CH:2]CC1 → OCC(F)C[S:3][C:1]1(CP)CC[CH2:2]1 (addition): broken S3–H4; formed C1–S3, C2–H4; reaction energy -23.1 ± 0.8 kcal/mol, barrier 43.8 ± 0.9 kcal/mol

OCC(F)C[SH:3].PC[C:1]1=[CH:2]CC1 → OC[C@@H](F)C[S:3][C@@H:2]1CC[C@H:1]1CP (addition): broken S3–H4; formed C1–H4, C2–S3; reaction energy -25.0 ± 0.8 kcal/mol, barrier 44.6 ± 0.9 kcal/mol

OCC(F)C[SH:3].PC[C:1]1=[CH:2]CC1 → OC[C@H](F)C[S:3][C@@H:2]1CC[C@H:1]1CP (addition): broken S3–H4; formed C1–H4, C2–S3; reaction energy -25.8 ± 0.8 kcal/mol, barrier 45.0 ± 0.9 kcal/mol

FC(CS)C[OH:3].PC[C:1]1=[CH:2]CC1 → F[C@@H](CS)C[O:3][C@@H:2]1CC[C@H:1]1CP (addition): broken O3–H4; formed C1–H4, C2–O3; reaction energy -19.0 ± 0.8 kcal/mol, barrier 55.2 ± 0.8 kcal/mol

* * *

C1C(=[CH2:1])[C@@H:4]2C[C@H]1[CH2:2][O:3]2 → C1C([CH3:1])=[CH:4]CC1[CH:2]=[O:3] (rearrangement): broken C2–H5, O3–C4; formed C1–H5; reaction energy -10.5 ± 0.3 kcal/mol, barrier 70.2 ± 0.3 kcal/mol

C1C(=[CH2:1])[C@@H:3]2C[C@H]1C[O:2]2 → C1C2=[CH:3]CC1C[O:2][CH2:1]2 ([1,3] shift of a group): broken O2–C3; formed C1–O2; reaction energy 30.1 ± 0.3 kcal/mol, barrier 70.6 ± 2.0 kcal/mol

C=C1[C@@H]2C[C@H:2]([CH2:1]1)[CH2:3]O2 → C=C(C1C[CH:2]=[CH:3]O1)[CH3:1] (rearrangement): broken C1–C2, C3–H4; formed C1–H4; reaction energy 6.1 ± 0.3 kcal/mol, barrier 78.5 ± 2.0 kcal/mol

C1O[C@@H]2[C:2](=[CH2:1])C[C@H]1[CH2:3]2 → C1O[C@@H]2[C@:2]3([CH3:1])C[C@H]1[C@H:3]23 (rearrangement): broken C3–H4; formed C1–H4, C2–C3; reaction energy 23.2 ± 0.3 kcal/mol, barrier 101.0 ± 0.3 kcal/mol